Isomers by computed energy, kcal/mol (gas phase, electronic energies; best shapes found; ±0.6 kcal/mol)

isomer,energy
CCC1=NN=C=CC1,0.0
C=C=NN=C=CCC,3.4
C#C/N=N\C(=C)CC,14.3